Easiest reactions found, calculated (gas phase, electronic energies; reactants and products apart; closed-shell steps only)

reaction, barrier, reaction energy (kcal/mol)
CC(=O)/[NH+]=C/[Si](C)(C)C>>CC(=[OH+])/N=C\[Si](C)(C)C  42.3 ± 0.6  8.0 ± 0.6
C1SC12CS2.CO[Si]1(O)CC1>>CC[Si]([O-])(OC)[S+]1CC12CS2  30.1 ± 0.8  -28.0 ± 0.8
C1SC12CS2.CO[Si]1(O)CC1>>CO[Si@@]1(O)CC[C@]2(CS2)CS1  39.9 ± 2.2  -90.8 ± 0.8
C1SC12CS2.CO[Si]1(O)CC1>>C=C.CO[Si@@]1(O)C[C@@]2(CS2)S1  41.9 ± 0.8  -50.5 ± 0.8
C=CC/C=C/Cl.c1c[pH][nH]oo1>>Cl/C=C/CCCC1C=PNOO1  24.8 ± 0.8  -38.7 ± 0.8
B[C@@]12C[C@@H]1[C@]2(C)[C@H](C)F>>B=CC/C=C(/C)C(C)F  32.4 ± 0.6  6.0 ± 0.6
B[C@@]12C[C@@H]1[C@]2(C)[C@H](C)F>>BC(=C)/C=C(/C)C(C)F  34.0 ± 0.6  -15.5 ± 0.6
CCC(C)C(=C=N)C#N>>CC[C@@H](C)[C@@]1(C#N)C=N1  64.1 ± 0.6  18.7 ± 0.6
CCC(C)C(=C=N)C#N>>C[C@@H]1CC[C@@H]2N[C@]12C#N  73.0 ± 0.6  -8.8 ± 0.6
CCC(C)C(=C=N)C#N>>CC.CC=C(C#N)C#N  84.9 ± 2.1  0.7 ± 0.6
CCC(C)C(=C=N)C#N>>CCC1CN[C]C1=C=N  90.4 ± 0.6  34.8 ± 0.6
CCC(C)C(=C=N)C#N>>CC1CCC(=N)C1=C=N  95.9 ± 0.6  -1.8 ± 0.6
C=CC=C=C(C)CCCl>>C=C(CCCl)C1=CC1C  58.6 ± 0.7  18.6 ± 0.6
C=CC=C=C(C)CCCl>>C=CC=C=C(C)C=C.Cl  62.6 ± 0.6  15.8 ± 0.6
C=CC=C=C(C)CCCl>>C/C=C\C1=C(CCCl)C1  64.0 ± 0.7  16.8 ± 0.6
C=CC=C=C(C)CCCl>>CC/C=C\C#CCCCl  79.8 ± 0.6  0.5 ± 0.6